Calculated relative energies of isomers, kJ/mol (electronic energies, gas phase; best shapes found; machine-learned potential, ±1.8 kJ/mol)

C=CCC(=O)P  0
C=CCOC=P  76
OCC1CC1=P  102
P[C@]12C[C@H]1CO2  134